Computed reactant, transition state and product (electronic energies, gas phase; from a machine-learned potential, ±0.6 kcal/mol)

N#CCCCCBr → Br.C=CCCC#N (loss of hydrogen bromide)

15
reactant, positions in Å
C -0.388 -0.023 -0.631
C 0.535 0.398 0.501
C 0.436 1.866 0.848
Br 1.083 3.001 -0.601
C -0.276 -1.515 -0.947
C -0.663 -2.349 0.192
N -0.968 -2.982 1.110
H -1.423 0.211 -0.372
H -0.145 0.535 -1.533
H 0.287 -0.166 1.405
H 1.569 0.155 0.247
H -0.589 2.179 1.024
H 1.047 2.124 1.705
H -0.911 -1.778 -1.792
H 0.750 -1.772 -1.218

15
transition state, 59 kcal/mol above the reactant
C -0.796 -0.105 -0.400
C 0.083 0.476 0.677
C 0.201 1.853 0.845
Br 2.378 2.110 -0.729
C -0.271 -1.453 -0.904
C -0.239 -2.441 0.175
N -0.230 -3.178 1.066
H -1.811 -0.231 -0.024
H -0.833 0.587 -1.242
H 0.364 -0.158 1.511
H 1.167 0.778 0.131
H -0.241 2.552 0.151
H 0.735 2.266 1.688
H -0.904 -1.833 -1.703
H 0.738 -1.339 -1.304

15
product, 19 kcal/mol relative to the reactant
C -0.966 -0.118 -0.287
C -0.303 0.486 0.912
C -0.037 1.786 1.044
Br 2.766 1.305 -1.428
C -0.176 -1.295 -0.877
C -0.033 -2.383 0.092
N 0.063 -3.215 0.889
H -1.959 -0.476 -0.007
H -1.094 0.638 -1.061
H -0.049 -0.195 1.718
H 1.867 1.339 -0.325
H -0.293 2.494 0.267
H 0.421 2.176 1.942
H -0.683 -1.685 -1.757
H 0.820 -0.974 -1.183

Changing bonds at start, saddle and product (Å; atoms numbered as listed): C2–H11 1.09, 1.25, 2.64; C3–Br4 1.95, 2.70, 3.77; Br4–H11 3.01, 2.00, 1.42


FC(Br)CCC1CC1 → Br.F/C=C/CC1CC1 (loss of hydrogen bromide)

18
reactant, positions in Å
C 0.475 0.742 -0.610
C -0.345 0.016 -1.674
C -1.655 -0.560 -1.188
Br -1.471 -2.347 -0.443
C 0.923 -0.104 0.553
C 1.431 0.580 1.789
C 0.106 -0.134 1.811
F -2.532 -0.656 -2.234
H -0.104 1.586 -0.223
H 1.348 1.171 -1.106
H -0.615 0.730 -2.456
H 0.238 -0.774 -2.148
H -2.125 0.032 -0.407
H 1.412 -1.032 0.289
H 1.422 1.660 1.801
H 2.255 0.127 2.319
H 0.036 -1.065 2.351
H -0.787 0.476 1.841

18
transition state, 52 kcal/mol above the reactant
C 0.526 0.770 -0.671
C -0.484 0.099 -1.596
C -1.570 -0.588 -1.043
Br -0.112 -2.980 -1.506
C 0.743 0.022 0.617
C 1.270 0.768 1.802
C -0.160 0.303 1.790
F -2.630 -0.791 -1.748
H 0.186 1.785 -0.452
H 1.466 0.859 -1.216
H -0.706 0.580 -2.543
H -0.034 -0.997 -1.858
H -1.605 -1.006 -0.047
H 1.067 -1.003 0.498
H 1.449 1.827 1.686
H 1.962 0.258 2.455
H -0.430 -0.520 2.433
H -0.923 1.060 1.668

18
product, 16 kcal/mol relative to the reactant
C 0.452 0.706 -0.642
C -0.727 0.299 -1.476
C -1.697 -0.500 -1.048
Br 1.268 -2.867 -1.993
C 0.541 0.032 0.700
C 1.224 0.743 1.830
C -0.270 0.570 1.846
F -2.734 -0.820 -1.842
H 0.412 1.790 -0.493
H 1.366 0.516 -1.211
H -0.802 0.690 -2.483
H 0.216 -1.917 -1.874
H -1.765 -0.953 -0.071
H 0.675 -1.043 0.668
H 1.612 1.732 1.634
H 1.809 0.154 2.519
H -0.692 -0.128 2.552
H -0.875 1.443 1.651

Changing bonds at start, saddle and product (Å; atoms numbered as listed): C2–H12 1.09, 1.21, 2.44; C3–Br4 1.95, 2.84, 3.91; Br4–H12 2.88, 2.02, 1.42